Loss of ketene, calculated reaction energy and barrier (gas phase, electronic energies; products apart; closed-shell steps only; from a machine-learned potential)

reaction energy, barrier in kJ/mol
C#COC(C)(C)[SiH3]>>C=C(C)[SiH3].C=C=O  -77 ± 2  111 ± 2
CC(=O)OC(=O)C1CO1>>C=C=O.O=C(O)C1CO1  106 ± 2  160 ± 2
C#COC(C)(C)[SiH3]>>C=C=O.CC(C)=[SiH2]  1 ± 2  161 ± 2
C=CC(C)(C(=C)O)C(=S)CC>>C/C=C(\C)C(=S)CC.C=C=O  36 ± 3  179 ± 3
BC(/C=C(\O)CC)C(C)=O>>B/C=C\C(O)CC.C=C=O  128 ± 3  306 ± 3
C=C(O)CCN(C)C>>C=C=O.CCN(C)C  86 ± 2  397 ± 2